Calculated reactions, lowest barriers found (electronic energies, gas phase; reactants and products apart; closed-shell steps only)

{
  "reactant": "C=C[C@](O)(OC)[C@H](CN)CBr",
  "reactions_kcal_mol": [
    {
      "product": "C=CC(=O)C(CN)CBr.CO",
      "barrier": 49,
      "reaction_energy": 14,
      "error": 1,
      "type": "loss of methanol"
    },
    {
      "product": "C/C=C(\\O)C(CN)CBr.C=O",
      "barrier": 50,
      "reaction_energy": 14,
      "error": 1,
      "type": "loss of formaldehyde"
    },
    {
      "product": "Br.C=CC(O)(OC)C(=C)CN",
      "barrier": 62,
      "reaction_energy": 28,
      "error": 1,
      "type": "loss of hydrogen bromide"
    },
    {
      "product": "C/C=C(\\O)OC.NC/C=C\\Br",
      "barrier": 69,
      "reaction_energy": 31,
      "error": 1
    },
    {
      "product": "C=C/C(OC)=C(/CN)CBr.O",
      "barrier": 69,
      "reaction_energy": 19,
      "error": 1,
      "type": "loss of water"
    },
    {
      "product": "C=C=C(OC)C(CN)CBr.O",
      "barrier": 80,
      "reaction_energy": 33,
      "error": 1,
      "type": "loss of water"
    },
    {
      "product": "C=C.COC(=O)C(CN)CBr",
      "barrier": 83,
      "reaction_energy": 3,
      "error": 1,
      "type": "loss of ethylene"
    },
    {
      "product": "C[C@H]1CO[C@]1(O)[C@H](CN)CBr",
      "barrier": 102,
      "reaction_energy": -3,
      "error": 1
    },
    {
      "product": "C=CC(O)(CCBr)OC.C=N",
      "barrier": 113,
      "reaction_energy": 26,
      "error": 1
    }
  ]
}
{
  "reactant": "CCC(CC)C(C)(Cl)OC",
  "reactions_kcal_mol": [
    {
      "product": "C=C(OC)C(CC)CC.Cl",
      "barrier": 35,
      "reaction_energy": 17,
      "error": 1,
      "type": "loss of hydrogen chloride"
    },
    {
      "product": "CCC(Cl)(CC)C(C)OC",
      "barrier": 58,
      "reaction_energy": 3,
      "error": 1
    },
    {
      "product": "CC[C@H](Cl)[C@@](C)(CC)OC",
      "barrier": 66,
      "reaction_energy": 0,
      "error": 1
    },
    {
      "product": "C=C(Cl)C(CC)CC.CO",
      "barrier": 71,
      "reaction_energy": 19,
      "error": 1,
      "type": "loss of methanol"
    },
    {
      "product": "C=O.CCC(CC)C(C)Cl",
      "barrier": 87,
      "reaction_energy": 13,
      "error": 2,
      "type": "loss of formaldehyde"
    },
    {
      "product": "C.C/C=C\\CC.CC(=O)Cl",
      "barrier": 91,
      "reaction_energy": 15,
      "error": 1
    },
    {
      "product": "CCC(=O)C(CC)CC.Cl",
      "barrier": 92,
      "reaction_energy": -5,
      "error": 1,
      "type": "loss of hydrogen chloride"
    }
  ]
}
{
  "reactant": "CCO/C(O)=C/N(C)CO",
  "reactions_kcal_mol": [
    {
      "product": "CCO.CN(C=C=O)CO",
      "barrier": 43,
      "reaction_energy": 21,
      "error": 1,
      "type": "loss of ethanol"
    },
    {
      "product": "C=C.CN(CO)CC(=O)O",
      "barrier": 43,
      "reaction_energy": -6,
      "error": 1,
      "type": "loss of ethylene"
    },
    {
      "product": "C=O.CCOC(O)/C=N/C",
      "barrier": 45,
      "reaction_energy": 13,
      "error": 1,
      "type": "loss of formaldehyde"
    },
    {
      "product": "C=O.CCOC(O)/C=N\\C",
      "barrier": 55,
      "reaction_energy": 19,
      "error": 1,
      "type": "loss of formaldehyde"
    },
    {
      "product": "C.CCOC(=O)/C=N\\CO",
      "barrier": 71,
      "reaction_energy": -11,
      "error": 1,
      "type": "loss of methane"
    }
  ]
}
{
  "reactant": "CC12COC=C1C2=N",
  "reactions_kcal_mol": [
    {
      "product": "C=C(C)C(=C=N)C=O",
      "barrier": 17,
      "reaction_energy": -47,
      "error": 1
    },
    {
      "product": "CC1(C#N)C=COC1",
      "barrier": 40,
      "reaction_energy": -64,
      "error": 1
    },
    {
      "product": "C=C1COC=CC1=N",
      "barrier": 47,
      "reaction_energy": -55,
      "error": 1
    },
    {
      "product": "C=C1COC=C=C1N",
      "barrier": 55,
      "reaction_energy": -12,
      "error": 2
    }
  ]
}
{
  "reactant": "CC/C(CO)=C1/[C@@H](O)O[C@H]1N",
  "reactions_kcal_mol": [
    {
      "product": "CC/C(CO)=C(/C=O)C(N)O",
      "barrier": 45,
      "reaction_energy": -9,
      "error": 1
    },
    {
      "product": "CC/C(CO)=C(\\C=N)C(O)O",
      "barrier": 61,
      "reaction_energy": -4,
      "error": 1
    }
  ]
}
{
  "reactant": "FC1(Cl)CCS1.N#CC(=O)N1NO1",
  "reactions_kcal_mol": [
    {
      "product": "N#CC(=O)N1ON1CCC(F)(S)Cl",
      "barrier": 58,
      "reaction_energy": -20,
      "error": 1
    }
  ]
}
{
  "reactant": "CO/C(=N/CO)C(C)N",
  "reactions_kcal_mol": [
    {
      "product": "C=O.COC(=N)C(C)N",
      "barrier": 46,
      "reaction_energy": 13,
      "error": 1,
      "type": "loss of formaldehyde"
    },
    {
      "product": "C=N/C(OC)=C(/C)N.O",
      "barrier": 61,
      "reaction_energy": 17,
      "error": 1,
      "type": "loss of water"
    },
    {
      "product": "CC1N/C1=N/CO.CO",
      "barrier": 85,
      "reaction_energy": 46,
      "error": 1,
      "type": "loss of methanol"
    }
  ]
}
{
  "reactant": "C=CCS/C(=C\\N)CC",
  "reactions_kcal_mol": [
    {
      "product": "C=CCC(N)C(=S)CC",
      "barrier": 29,
      "reaction_energy": 1,
      "error": 1,
      "type": "[3,3] sigmatropic shift"
    },
    {
      "product": "C=C[CH-]/[S+]=C(/CC)CN",
      "barrier": 61,
      "reaction_energy": 33,
      "error": 1,
      "type": "[1,4] hydrogen shift"
    },
    {
      "product": "C[C@H]1/C(=C/N)SC[C@H]1C",
      "barrier": 85,
      "reaction_energy": -21,
      "error": 1
    }
  ]
}
{
  "reactant": "C#CSCC.CSNSC",
  "reactions_kcal_mol": [
    {
      "product": "C=C(CSNSC)SCC",
      "barrier": 74,
      "reaction_energy": -38,
      "error": 2,
      "type": "addition"
    }
  ]
}
{
  "reactant": "CSC1(C)OCCCC1=O",
  "reactions_kcal_mol": [
    {
      "product": "C=S.CC1=C(O)CCCO1",
      "barrier": 42,
      "reaction_energy": 37,
      "error": 1
    },
    {
      "product": "C=C1OCCCC1=O.CS",
      "barrier": 55,
      "reaction_energy": 24,
      "error": 2,
      "type": "loss of methanethiol"
    },
    {
      "product": "CS/C(C)=C(/O)CCC=O",
      "barrier": 71,
      "reaction_energy": 8,
      "error": 1
    },
    {
      "product": "C=CCC(=O)C(C)(O)SC",
      "barrier": 81,
      "reaction_energy": 12,
      "error": 1
    },
    {
      "product": "CS[C@]1(C)OCC[C@@H]1C=O",
      "barrier": 86,
      "reaction_energy": 6,
      "error": 2
    }
  ]
}
{
  "reactant": "CS(=O)(=O)C#[N+]CO",
  "reactions_kcal_mol": [
    {
      "product": "CS(=O)(O)=C=NC=[OH+]",
      "barrier": 49,
      "reaction_energy": 20,
      "error": 1,
      "type": "[1,5] hydrogen shift"
    },
    {
      "product": "C=S(=O)(O)C#[N+]CO",
      "barrier": 66,
      "reaction_energy": 35,
      "error": 1,
      "type": "[1,3] hydrogen shift"
    }
  ]
}
{
  "reactant": "CC(C)NC=S.C[C@@H]1O[C@H](O)O1",
  "reactions_kcal_mol": [
    {
      "product": "CC(C)[NH2+][C@H]([S-])O[C@@H]1O[C@H](C)O1",
      "barrier": 36,
      "reaction_energy": 21,
      "error": 1,
      "type": "addition"
    }
  ]
}